Calculated reactions (electronic energies, gas phase; relative to separate molecules; closed-shell steps only)

reaction, barrier (kcal/mol)
C/C=C(/C#CO)CC(C)O>>C=C(C#CO)CC.CC=O  45 ± 1
C/C=C(/C#CO)CC(C)O>>C=C(C#CO)CC.C=CO  63 ± 1
C/C=C(/C#CO)CC(C)O>>CC[C@]1(C#CO)C[C@@H](C)O1  69 ± 2
C/C=C(/C#CO)CC(C)O>>C[C@H]1C[C@H](C#CO)[C@H](C)O1  76 ± 1
C/C=C(/C#CO)CC(C)O>>C.C/C=C(/C#CO)CC=O  92 ± 1
OC1C=CC=N1.S/C=C1/NP1>>O[C@H]1C=C[C@H]([C@]2(C=S)NP2)N1  10 ± 1
OC1C=CC=N1.S/C=C1/NP1>>O[C@H]1[C@H]2C=CN1[C@H](S)[C@@]21NP1  18 ± 1
OC1C=CC=N1.S/C=C1/NP1>>O[C@H]1[C@@H]2C=CN1[C@H](S)[C@@]21NP1  19 ± 1
OC1C=CC=N1.S/C=C1/NP1>>O[C@H]1N=CC[C@@H]1[C@]1(C=S)NP1  20 ± 1
OC1C=CC=N1.S/C=C1/NP1>>O[C@H]1C[C@H]([C@]2(C=S)NP2)C=N1  20 ± 1
OC1C=CC=N1.S/C=C1/NP1>>O[C@H]1C[C@H]([C@H](S)C2=NP2)C=N1  22 ± 1
OC1C=CC=N1.S/C=C1/NP1>>O[C@H]1N=CC[C@H]1[C@]1(C=S)NP1  26 ± 1
C#CC/C(=C/SN=C)N=N>>C#CCC1=NNCN=[S+][CH-]1  17 ± 1
C#CC/C(=C/SN=C)N=N>>C#C/C=C(/C=[S+]/N=C)N[NH-]  67 ± 1
C#CC/C(=C/SN=C)N=N>>C#CC/C=C/SN=C.N#N  73 ± 2
CB/C(C)=C/P.FCCCF>>C/C=C\P.CBC(F)CCF  39 ± 1
CB/C(C)=C/P.FCCCF>>CB[C@H](C)[C@@H](P)C(CF)CF  81 ± 1
CB/C(C)=C/P.FCCCF>>CB[C@](C)(CP)[C@@H](F)CCF  87 ± 1
C=C[C@H](N)[C@@](C=O)(CF)ON>>C=CC=N.NO/C(=C/O)CF  43 ± 1
C=C[C@H](N)[C@@](C=O)(CF)ON>>C=C[C@H](N)[C@@]1(CF)ON[C@H]1O  50 ± 1
C=C[C@H](N)[C@@](C=O)(CF)ON>>C/C=C/N.NOC(=C=O)CF  62 ± 1
COC(C(=C=O)C#N)C1CC1>>C=O.N#C/C(C=O)=C/C1CC1  51 ± 1
COC(C(=C=O)C#N)C1CC1>>CO[C@H]1C(C#N)=C(O)[C@H]2C[C@@H]12  64 ± 1
COC(C(=C=O)C#N)C1CC1>>COC=C1CC1.N=C=C=C=O  67 ± 1
COC(C(=C=O)C#N)C1CC1>>CO[C@H]1C(=C=N)C(=O)[C@@H]2C[C@@H]21  89 ± 1
COC(C(=C=O)C#N)C1CC1>>N=C=C1C(=O)COC1C1CC1  93 ± 1
C=CCCl.[CH2-][S+](C)C>>C=CCC[S+](C)C.[Cl-]  23 ± 1
C=CCCl.[CH2-][S+](C)C>>[CH2-]C(CCl)C[S+](C)C  30 ± 1
CCCC(N)C(=N)Cl>>CCCC(N)C#N.Cl  40 ± 1
CCCC(N)C(=N)Cl>>CCCC1NC1=N.Cl  52 ± 1